Calculated reactions (electronic energies, gas phase; closed-shell steps only; ±0.6 kcal/mol)

C/N=C/C(O)OCO
  CN[C@@H]1O[C@@H]1OCO   barrier 35.8 kcal/mol
  C/N=C/C(O)O.C=O   barrier 54.2 kcal/mol  (loss of formaldehyde)
  C/N=C/C=O.OCO   barrier 55.1 kcal/mol
  C/N=C/C(=O)OCO.[H][H]   barrier 94.2 kcal/mol  (loss of hydrogen)

CCCCCC(C)(Cl)N(C)O
  C=NC(C)(Cl)CCCCC.O   barrier 66.8 kcal/mol  (loss of water)